[R]C(C(=O)O)C(=O)O ([1,3] hydrogen shift): computed barriers against R (gas phase, no zero-point energy; closed-shell steps only; lowest routes found; from a machine-learned potential, ±0.02 eV)

R = methylthio: CSC(C(=O)O)C(=O)O → CSC(C(=O)O)=C(O)O

barrier relative to R = H, reaction energy (eV)
acetamido: -1.68, +0.40
dihydroxyboryl: -0.52, +0.20
trifluoromethoxy: -0.16, +0.25
methylthio: -0.14, +0.19
bromo: -0.14, +0.17
chloro: -0.13, +0.15
oxiranyl: -0.10, +0.03
methoxymethyl: -0.08, +0.16
amino: -0.05, +0.12
cyanomethyl: -0.02, +0.25
H: 0.00, +0.28
methyl: +0.01, +0.28
ethyl: +0.03, +0.29
fluoro: +0.04, +0.56
dimethylamino: +0.19, +0.19
(R = H: 2.88 eV)